Easiest reactions found, calculated (gas phase, electronic energies; relative to separate molecules; ±0.6 kcal/mol)

CCO.O=C/C=C/Cl
1. CCOC(Cl)/C=C\O; barrier 19.3 kcal/mol, energy change -12.6 kcal/mol
2. CCOC(O)/C=C/Cl; barrier 33.4 kcal/mol, energy change -11.2 kcal/mol
3. CCOC(Cl)CC=O; barrier 44.0 kcal/mol, energy change -20.2 kcal/mol
4. C[C@H](O)[C@@H](Cl)/C=C\O; barrier 49.6 kcal/mol, energy change -21.2 kcal/mol